Lowest calculated barriers found (gas phase, electronic energies; relative to the pair in contact; ±2 kJ/mol)

C=[O+]C.[N-]=[N+]=CBr
- N=NC1COC[Br+]1: barrier 225 kJ/mol   energy change -11 kJ/mol